Computed reactions and their energies (gas phase, electronic energies; products apart; closed-shell steps only; machine-learned potential, ±3 kJ/mol)

# CCC=C=C(O)C(C)N

| product | reaction energy (kJ/mol) | kind |
|---|---|---|
| CC=N.CCCC#CO | +129 |  |
| C#CC(=O)C(C)N.CC | +66 | loss of ethane |
| CC=N.CCC=C=CO | +97 |  |
| C/C=C\C#CO.CCN | +144 |  |
| CCC=C=C=O.CCN | +83 |  |